[R]CC(=O)Cl with phosphaethene (addition): computed barriers for 5 substituents R (electronic energies, gas phase; relative to separate molecules; lowest routes found; ±0.7 kcal/mol)

R = 4-methoxyphenyl: C=P.COc1ccc(CC(=O)Cl)cc1 → C=PC(O)(Cl)Cc1ccc(OC)cc1

barrier, kcal/mol
C=P.COCC(=O)Cl → C=PC(O)(Cl)COC: 39.5
C=P.COc1ccc(CC(=O)Cl)cc1 → C=PC(O)(Cl)Cc1ccc(OC)cc1: 40.5
C=P.O=C(Cl)CC(F)(F)F → C=PC(O)(Cl)CC(F)(F)F: 42.2
C=P.CCC(=O)Cl → C=PC(O)(Cl)CC: 42.8
C=P.CC(=O)CCC(=O)Cl → C=PC(O)(Cl)CCC(C)=O: 43.5